Calculated barriers for different R in [R]c1ccc[nH]1 with ozone ([3+2] cycloaddition) (gas phase, electronic energies; relative to separate molecules; lowest routes found; ±0.9 kcal/mol)

R = 4-cyanophenyl: N#Cc1ccc(-c2ccc[nH]2)cc1.O=[O+][O-] → N#Cc1ccc(C2=C[C@H]3OOO[C@H]3N2)cc1

barrier, reaction energy (kcal/mol)
R = trifluoromethoxy, 3.9, -42.6
R = propynyl, 2.6, -38.5
R = formyl, 8.1, -34.0
R = methylthio, 2.6, -41.0
R = 4-cyanophenyl, 2.7, -39.5
R = isopropenyl, 1.9, -40.5
R = methylsulfinyl, 4.0, -36.4
R = methoxy, 0.3, -46.4
R = 2-thienyl, 1.4, -41.0